Computed reactant, transition state and product (gas phase, no zero-point energy; ±0.4 kcal/mol)

C=C=CSC.[Cl-] → [CH2-]/C(Cl)=C\SC (addition)

Start (Å)
C -1.531 -0.490 0.569
C -0.761 0.513 0.911
C 0.083 1.495 1.095
S -0.965 -1.900 -0.329
C 0.670 -1.325 -0.820
H -2.592 -0.499 0.779
H 0.292 2.184 0.279
H 0.641 1.579 2.020
H 0.619 -0.352 -1.314
H 1.320 -1.254 0.049
H 1.060 -2.075 -1.505
Cl 1.284 2.114 -2.041

Saddle point (Å), 22.9 kcal/mol above the start
C -0.986 0.321 0.174
C -0.028 1.046 0.829
C 0.741 0.970 1.926
S -0.839 -1.401 -0.012
C 0.003 -1.574 -1.616
H -1.768 0.821 -0.380
H 1.653 1.537 2.027
H 0.429 0.314 2.727
H -0.597 -1.130 -2.410
H 0.973 -1.082 -1.578
H 0.139 -2.639 -1.817
Cl 0.402 2.803 -0.176

Product (Å), +17.7 kcal/mol from the start
C -1.140 0.614 -0.017
C -0.048 1.316 0.510
C 1.064 0.934 1.206
S -1.251 -1.094 0.190
C -0.048 -1.774 -1.008
H -1.846 1.113 -0.661
H 1.762 1.664 1.578
H 1.201 -0.113 1.437
H -0.359 -1.545 -2.026
H 0.936 -1.343 -0.821
H -0.005 -2.857 -0.872
Cl -0.145 3.074 0.177

Bond lengths, start to saddle to product (Å; atoms in order): C2–Cl12 3.93, 2.07, 1.79